Isomers, calculated energies in kcal/mol (gas phase, no zero-point energy; best shapes found; ±0.5 kcal/mol)

isomer,energy
C/C(=N\O)SOC(C)CN,0.0
C/C(=N/O)SOC(C)CN,2.4
C[C@@H](CN)OS[C@H](C)N=O,18.4

isomer,energy
C=C(Br)C(=O)SC,0.0
C=C(Br)C(=S)OC,14.3
COC1=C(Br)CS1,26.4
CO[C@]12C[C@@]1(Br)S2,58.0

isomer,energy
C/C(=N\O)C(C)Br,0.0
C/C(CCBr)=N\O,1.5
C/C(Br)=C(/C)NO,17.3

isomer,energy
N=C1CC1CC(=O)O,0.0
[C-]#[N+]C(O)(O)CC=C,11.6
OC1(O)CC2CC2=N1,33.5